Easiest reactions found, calculated (gas phase, no zero-point energy; products apart, ions in contact; from a machine-learned potential)

Reactant: NC1=CC[C@H]2C[C@@H]1O2
Product: C=C/C(N)=C\CC=O
Barrier: 48.4 ± 2.1 kcal/mol
Reaction energy: -5.2 ± 0.6 kcal/mol

Reactant: NC1=CC[C@H]2C[C@@H]1O2
Product: C=CC/C=C(/N)C=O
Barrier: 56.0 ± 2.1 kcal/mol
Reaction energy: -5.2 ± 0.6 kcal/mol

Reactant: NC1=CC[C@H]2C[C@@H]1O2
Product: N[C@@]12C=CCC[C@@H]1O2
Barrier: 63.8 ± 0.7 kcal/mol
Reaction energy: -7.4 ± 0.6 kcal/mol

Reactant: NC1=CC[C@H]2C[C@@H]1O2
Product: NC1=CC=CCC1O
Barrier: 67.0 ± 0.6 kcal/mol
Reaction energy: -20.0 ± 0.6 kcal/mol


Reactant: CSC(NO)NCS
Product: CSC(NO)[NH2+]C[S-]
Barrier: 31.2 ± 0.6 kcal/mol
Reaction energy: +19.6 ± 0.6 kcal/mol

Reactant: CSC(NO)NCS
Product: C=NC(NO)SC.S
Barrier: 44.5 ± 0.6 kcal/mol
Reaction energy: +19.9 ± 0.6 kcal/mol

Reactant: CSC(NO)NCS
Product: CSNC(O)NCS
Barrier: 46.5 ± 0.6 kcal/mol
Reaction energy: -31.7 ± 0.6 kcal/mol

Reactant: CSC(NO)NCS
Product: CS/C=[NH+]/CS.[NH-]O
Barrier: 62.8 ± 2.1 kcal/mol
Reaction energy: +59.5 ± 2.1 kcal/mol

Reactant: CSC(NO)NCS
Product: CSC(=N)NCS.O
Barrier: 63.1 ± 0.6 kcal/mol
Reaction energy: -39.2 ± 0.6 kcal/mol

Reactant: CSC(NO)NCS
Product: CSC(N)(O)NCS
Barrier: 67.7 ± 0.6 kcal/mol
Reaction energy: -42.7 ± 0.6 kcal/mol